CC(N)=O with 10 partners: lowest computed barriers found (gas phase, no zero-point energy; relative to separate molecules; closed-shell steps only)

| partner | products | barrier (kJ/mol) | reaction energy (kJ/mol) |
|---|---|---|---|
| ozone | CC(=N)OOOO | 98 ± 6 | 83 ± 6 |
| hydrogen cyanide | CC(=N)OC=N | 118 ± 2 | 28 ± 2 |
| hydroxylamine | CC(N)(O)ON | 142 ± 2 | -5 ± 2 |
| 2-methoxybutadiene | C=CC(C)(OC)OC(=C)N | 181 ± 3 | 50 ± 3 |
| nitrone | CN1COC(C)(N)O1 | 82 ± 2 | -22 ± 2 |
| ethanol | CCOC(C)(N)O | 149 ± 2 | 7 ± 2 |
| vinyl alcohol | CC(N)(O)CC=O | 100 ± 2 | -39 ± 2 |
| dimethylamine | CN(C)C(C)(N)O | 151 ± 2 | 3 ± 2 |
| trimethylamine | COC(C)(N)N(C)C | 332 ± 2 | 49 ± 2 |
| methylamine | CNC(C)(N)O | 166 ± 2 | 3 ± 2 |